Computed barriers and reaction energies (electronic energies, gas phase; reactants and products apart; closed-shell steps only; ±3 kJ/mol)

NCSC1=[CH:3][NH:4]1.S1[C@H]2S[C:2](=[O:1])[C@@H]12 → NCSC1=[N:4][C@@H:3]1[C@:2]1([OH:1])S[C@@H]2S[C@@H]21 (addition): broken N4-H5; formed O1-H5, C2-C3; ΔE = -198 kJ/mol, barrier 8 kJ/mol

* * *

CCC1=[CH:1]C[BH-:2]2[C:3]1(N)[NH2+:4]2 → CCC1=[C:3](N)[NH:4][BH:2]C[CH2:1]1 (rearrangement): broken B2-C3, N4-H5; formed C1-H5; ΔE = -133 kJ/mol, barrier 191 kJ/mol

CCC1=C[CH2:1][BH-:2]2[NH2+][C:3]12N → CCC1=[C:3](N)[NH2+][BH2-:2][CH:1]=C1 (rearrangement): broken C1-H4, B2-C3; formed B2-H4; ΔE = 14 kJ/mol, barrier 195 kJ/mol

CC[C:1]1=CC[BH-]2[NH2+][C:2]21[NH2:3] → CC/[CH:1]=C/C[BH-]1[NH2+][C:2]1=[NH:3] (rearrangement): broken C1-C2, N3-H4; formed C1-H4; ΔE = 83 kJ/mol, barrier 443 kJ/mol

* * *

BP[CH:1]1[O:2][S:3]1.N[CH:7]1[N:5](C#[CH:4])[O:6]1 → BP[CH:1]=[O:2].C([CH:4]=[S:3])#[N:5].N[CH:7]=[O:6] (fragmentation): broken C1-S3, O2-S3, N5-O6, N5-C7; formed S3-C4; ΔE = -453 kJ/mol, barrier 47 kJ/mol

* * *

O[CH2:1][CH:2]1C[N:3]1[SiH2]S → O/[CH:1]=[CH:2]/C[NH:3][SiH2]S (rearrangement): broken C1-H4, C2-N3; formed N3-H4; ΔE = -51 kJ/mol, barrier 295 kJ/mol

OC[CH:1]1[CH2:2][N:3]1[SiH2:4]S → OC[CH:1]=[CH2:2].S[SiH:4]=[NH:3] (fragmentation): broken C1-N3, C2-N3, Si4-H5; formed N3-H5; ΔE = 108 kJ/mol, barrier 356 kJ/mol

S[SiH2]N1C[CH:3]1[CH2:2][OH:1] → S[SiH2]N1C[C:3]1=[CH2:2].[OH2:1] (loss of water): broken O1-C2, C3-H4; formed O1-H4; ΔE = 91 kJ/mol, barrier 362 kJ/mol

S[SiH2]N1C[CH:3]1[CH2:2][OH:1] → S[SiH2]N1C[CH2:3]1.[O:1]=[CH2:2] (loss of formaldehyde): broken O1-H4, C2-C3; formed C3-H4; ΔE = 98 kJ/mol, barrier 366 kJ/mol

* * *

CC1=N[CH2:1][C:2](CF)=C1C → CC1=C(C)[CH:2](CF)[CH:1]=N1 ([1,5] hydrogen shift): broken C1-H3; formed C2-H3; ΔE = 19 kJ/mol, barrier 134 kJ/mol

CC1=C(CF)[CH2:2][N:1]=C1C → Cc1c(C)[nH:1][cH:2]c1CF ([1,5] hydrogen shift): broken C2-H3; formed N1-H3; ΔE = -44 kJ/mol, barrier 157 kJ/mol

CC1=NCC([CH2:1][F:2])=C1[CH3:3] → CC1=NCC(=[CH2:1])C1=[CH2:3].[FH:2] (loss of hydrogen fluoride): broken C1-F2, C3-H4; formed F2-H4; ΔE = 59 kJ/mol, barrier 258 kJ/mol

* * *

BrCCO[NH2:3].C1[C@@H]2O[N:2]=[CH:1][C@H]12 → BrCCO[NH:3][C@H:1]1[C@@H]2C[C@@H]2O[NH:2]1 (addition): broken N3-H4; formed C1-N3, N2-H4; ΔE = -39 kJ/mol, barrier 221 kJ/mol